Easiest reactions found, calculated (gas phase, no zero-point energy; products apart; closed-shell steps only; machine-learned potential)

From N/C(=C/N=O)CO
→ NC(/C=N\O)=C\O: Ea = 20.6 ± 0.5 kcal/mol; reaction energy -11.2 ± 0.5 kcal/mol
→ NC(=C=NO)CO: Ea = 51.6 ± 0.5 kcal/mol; reaction energy +12.5 ± 0.5 kcal/mol
→ N=C(/C=N/O)CO: Ea = 66.6 ± 0.5 kcal/mol; reaction energy -9.7 ± 0.5 kcal/mol
From BC(CO)C(=C)OC
→ B/C=C(\C)OC.C=O: Ea = 32.4 ± 0.6 kcal/mol; reaction energy +8.5 ± 0.6 kcal/mol
From NPCN(CO)CF
→ C=O.NPCNCF: Ea = 47.1 ± 0.6 kcal/mol; reaction energy +22.1 ± 0.6 kcal/mol
→ N[P-]C[NH+](CO)CF: Ea = 55.4 ± 0.6 kcal/mol; reaction energy +48.8 ± 0.6 kcal/mol
→ CN(CO)CF.N=P: Ea = 91.9 ± 0.6 kcal/mol; reaction energy +32.4 ± 0.6 kcal/mol
→ CF.NPC/N=C/O: Ea = 93.3 ± 2.1 kcal/mol; reaction energy +10.6 ± 0.6 kcal/mol
→ C=NCPN.OCF: Ea = 103.9 ± 0.6 kcal/mol; reaction energy +20.3 ± 0.6 kcal/mol
From C=C1C(=O)/C(=C\N(C)C)C1Br
→ C=C1C(OC)=C(/C=N/C)C1Br: Ea = 77.9 ± 0.8 kcal/mol; reaction energy +16.2 ± 0.8 kcal/mol
→ CC1=C(Br)/C(=C/N(C)C)C1=O: Ea = 102.2 ± 2.2 kcal/mol; reaction energy +2.1 ± 0.8 kcal/mol